Substituent effects on [R]CC(=O)[O-] ([1,3] hydrogen shift), computed (gas phase, electronic energies; closed-shell steps only; lowest routes found)

R = methoxymethyl: COCCC(=O)[O-] → COC/C=C(\[O-])O

| R | barrier (eV) | reaction energy (eV) |
|---|---|---|
| acetyl | 1.75 ± 0.01 | +0.17 ± 0.01 |
| methoxycarbonyl | 1.81 ± 0.02 | +0.14 ± 0.01 |
| methylsulfonyl | 1.82 ± 0.02 | +0.29 ± 0.02 |
| cyano | 1.82 ± 0.02 | +0.33 ± 0.02 |
| ethynyl | 1.92 ± 0.01 | +0.47 ± 0.01 |
| propynyl | 1.97 ± 0.01 | +0.53 ± 0.01 |
| trifluoromethyl | 2.00 ± 0.02 | +0.70 ± 0.02 |
| vinyl | 2.05 ± 0.01 | +0.46 ± 0.01 |
| isopropenyl | 2.06 ± 0.01 | +0.54 ± 0.01 |
| methylthio | 2.07 ± 0.02 | +0.76 ± 0.02 |
| bromo | 2.12 ± 0.02 | +1.04 ± 0.02 |
| dihydroxyboryl | 2.16 ± 0.02 | +0.49 ± 0.02 |
| chloro | 2.17 ± 0.02 | +1.05 ± 0.02 |
| trifluoromethoxy | 2.19 ± 0.03 | +1.06 ± 0.03 |
| mercapto | 2.23 ± 0.02 | +0.96 ± 0.02 |
| cyclopropyl | 2.26 ± 0.01 | +0.99 ± 0.01 |
| dimethylamino | 2.29 ± 0.02 | +1.12 ± 0.02 |
| tert-butyl | 2.30 ± 0.01 | +1.11 ± 0.01 |
| 2-oxopropyl | 2.31 ± 0.01 | +0.89 ± 0.02 |
| isopropyl | 2.32 ± 0.01 | +1.04 ± 0.01 |
| methoxymethyl | 2.32 ± 0.01 | +0.78 ± 0.01 |
| cyanomethyl | 2.32 ± 0.02 | +0.97 ± 0.02 |
| acetoxy | 2.33 ± 0.02 | +1.18 ± 0.01 |
| H | 2.34 ± 0.01 | +1.02 ± 0.01 |
| ethyl | 2.35 ± 0.01 | +1.05 ± 0.01 |
| aminomethyl | 2.36 ± 0.02 | +1.02 ± 0.02 |
| propargyl | 2.37 ± 0.01 | +1.04 ± 0.01 |
| fluoromethyl | 2.37 ± 0.02 | +0.80 ± 0.02 |
| methyl | 2.38 ± 0.01 | +1.07 ± 0.01 |
| fluoro | 2.38 ± 0.02 | +1.34 ± 0.02 |
| methoxy | 2.39 ± 0.01 | +1.39 ± 0.01 |
| 2-hydroxyethyl | 2.41 ± 0.01 | +1.03 ± 0.01 |
| hydroxymethyl | 2.43 ± 0.01 | +1.14 ± 0.01 |
| amino | 2.48 ± 0.02 | +1.22 ± 0.02 |
| acetamido | 2.54 ± 0.03 | +1.11 ± 0.02 |
| hydroxy | 2.77 ± 0.01 | +1.52 ± 0.01 |